Easiest reactions found, calculated (gas phase, electronic energies; products apart; closed-shell steps only; machine-learned potential)

CC/C=C(\C)N(C)CO
  C=O.CCC/C(C)=N\C   activation energy 178 ± 3 kJ/mol, ΔE = +60 ± 3 kJ/mol
  C=O.CC/C=C(\C)NC   activation energy 183 ± 3 kJ/mol, ΔE = +72 ± 3 kJ/mol
  CC[C@@H]1OCN(C)[C@H]1C   activation energy 322 ± 3 kJ/mol, ΔE = -29 ± 3 kJ/mol
  C=NC.CC/C=C(\C)O   activation energy 360 ± 3 kJ/mol, ΔE = +72 ± 3 kJ/mol

CC/C(F)=C1\CS1
  C/C=C(\F)C(C)=S   activation energy 232 ± 9 kJ/mol, ΔE = -58 ± 2 kJ/mol
  CCC(F)=C=CS   activation energy 272 ± 9 kJ/mol, ΔE = +35 ± 2 kJ/mol